Calculated reactions (gas phase, no zero-point energy; relative to separate molecules; machine-learned potential, ±0.6 kcal/mol)

O=[C:2]=[CH:1]O.[O-][N+]([OH:3])=[O:4]>>O=[C:2]([CH2:1]O)[O:4][N+]([O-])=[O:3]
broken O3-H5; formed C1-H5, C2-O4
Ea = 5.7 kcal/mol; ΔE -40.2 kcal/mol

O=[C:2]=[CH:1]O.O[N+](=[O:3])[O-:4]>>O=[C:2]1[CH:1](O)[O:4]N(O)[O:3]1
formed C1-O4, C2-O3
Ea = 27.0 kcal/mol; ΔE -38.9 kcal/mol

O=[C:1]=C[OH:2].[O-][N+:3](O)=[O:4]>>O=[C:1](C=[O:2])[N+:3]([O-])(O)[OH:4]
broken O2-H5; formed C1-N3, H5-O4
Ea = 27.2 kcal/mol; ΔE -8.1 kcal/mol

O=[C:2]=[CH:1]O.O=[N+:4]([O-])[OH:3]>>O=[C:2]([CH:1](O)[N+:4](=O)[O-])[OH:3]
broken O3-N4; formed C1-N4, C2-O3
Ea = 30.5 kcal/mol; ΔE -77.2 kcal/mol

C[C:2]#CC=[C:1]=O.Oc1cccc[cH:3]1>>C[CH:2]=C=C[C:1](=O)[c:3]1ccccc1O
broken C3-H4; formed C1-C3, C2-H4
Ea = 40.4 kcal/mol; ΔE -35.6 kcal/mol

C[C:2]#CC=[C:1]=O.Oc1ccc[cH:3]c1>>C[CH:2]=C=C[C:1](=O)[c:3]1cccc(O)c1
broken C3-H4; formed C1-C3, C2-H4
Ea = 48.5 kcal/mol; ΔE -29.6 kcal/mol

C[C:3]#[C:2]C=[C:1]=O.c1ccc([OH:4])cc1>>C[CH:3]([C:2]1=C[C:1]1=O)[O:4]C1=CC=CC=C1
broken O4-H5; formed C1-C2, C3-O4, C3-H5
Ea = 55.5 kcal/mol; ΔE -3.7 kcal/mol

O=[C:2]=[CH:1]C1CO1.[BrH:3]>>O=[C:2]([CH2:1]C1CO1)[Br:3]
broken Br3-H4; formed C1-H4, C2-Br3
Ea = 12.7 kcal/mol; ΔE -29.2 kcal/mol

O=C=CC1[CH2:1][O:2]1.[BrH:3]>>O=C=CC([CH2:1][Br:3])[OH:2]
broken C1-O2, Br3-H4; formed C1-Br3, O2-H4
Ea = 30.0 kcal/mol; ΔE -33.7 kcal/mol

C(C1CO1)=[C:1]=[O:2].[BrH:3]>>C(/C1CO1)=[C:1](\[OH:2])[Br:3]
broken Br3-H4; formed C1-Br3, O2-H4
Ea = 34.6 kcal/mol; ΔE -10.8 kcal/mol